Calculated start, saddle point and product (gas phase, no zero-point energy; from a machine-learned potential, ±3 kJ/mol)

C=C(CBS)[C@@H](SC)[C@@H](N)F → C=C(CBS)C(C=N)SC.F (loss of hydrogen fluoride)

Reactant (Å):
C -0.4 2.1 1.0
C 0.1 1.2 0.1
C 1.1 1.6 -0.9
B 2.6 1.0 -0.7
S 3.2 -0.0 0.6
C -0.4 -0.2 0.1
S -0.4 -0.9 1.8
C -0.2 -2.6 1.5
C -1.7 -0.3 -0.5
N -1.7 0.1 -1.9
F -2.2 -1.6 -0.4
H -1.1 1.8 1.7
H -0.1 3.1 1.0
H 1.3 2.7 -0.9
H 0.8 1.3 -1.9
H 3.4 1.2 -1.6
H 2.1 -0.1 1.4
H 0.3 -0.9 -0.4
H -0.0 -3.1 2.5
H 0.7 -2.8 0.9
H -1.1 -3.1 1.1
H -2.4 0.3 -0.0
H -2.6 0.1 -2.3
H -1.1 -0.6 -2.4

Transition state (Å), 182 kJ/mol above it:
C -0.3 2.2 1.0
C 0.2 1.3 0.1
C 1.1 1.6 -1.0
B 2.6 1.0 -0.8
S 3.2 0.1 0.6
C -0.3 -0.2 0.1
S -0.4 -0.8 1.8
C -0.2 -2.6 1.5
C -1.7 -0.1 -0.5
N -1.9 -0.1 -1.7
F -1.5 -2.3 -1.0
H -0.9 1.9 1.8
H 0.1 3.2 1.0
H 1.2 2.7 -1.1
H 0.7 1.3 -1.9
H 3.4 1.2 -1.7
H 2.1 0.0 1.3
H 0.3 -0.8 -0.5
H -0.6 -3.1 2.4
H 0.8 -2.8 1.4
H -0.8 -2.9 0.7
H -2.5 0.3 0.2
H -2.9 -0.0 -2.0
H -1.4 -0.8 -2.2

Product (Å), at +4 kJ/mol:
C -0.2 2.2 1.2
C 0.2 1.4 0.2
C 1.2 1.8 -0.8
B 2.6 1.2 -0.7
S 3.2 0.2 0.7
C -0.3 -0.0 0.2
S -0.5 -0.8 1.8
C -0.8 -2.5 1.3
C -1.7 -0.0 -0.5
N -2.0 -0.8 -1.4
F -0.0 -2.4 -2.1
H -0.9 1.9 2.0
H 0.2 3.3 1.2
H 1.3 2.8 -0.9
H 0.8 1.5 -1.8
H 3.4 1.3 -1.6
H 2.1 0.2 1.4
H 0.3 -0.7 -0.4
H -0.9 -3.0 2.2
H 0.1 -2.8 0.8
H -1.7 -2.6 0.7
H -2.4 0.6 -0.1
H -2.9 -0.7 -1.8
H -0.8 -1.9 -2.0

Changing bonds at start, saddle and product (Å; atoms numbered as listed): C9–F11 1.41, 2.29, 3.36; N10–H24 1.01, 1.02, 1.67; F11–H24 2.54, 1.91, 0.95